Lowest calculated barriers found (gas phase, no zero-point energy; reactants and products apart)

reaction, barrier, reaction energy (kJ/mol)
CBCC(Cl)C#N -> C=CC#N.CBCl | 93 ± 2 | -34 ± 2
CBCC(Cl)C#N -> CB/C=C/C#N.Cl | 230 ± 2 | 45 ± 2
CBCC(Cl)C#N -> B=CC(Cl)C#N.C | 255 ± 2 | 204 ± 2
CBCC(Cl)C#N -> CB1CC(Cl)C=N1 | 268 ± 2 | -96 ± 2
CBCC(Cl)C#N -> CC1=NBCC1Cl | 335 ± 2 | -71 ± 2
CC/C=N\C(Cl)=C1CC1 -> C/C=C/N=C(/Cl)C1CC1 | 131 ± 3 | -66 ± 3
CC/C=N\C(Cl)=C1CC1 -> CC1CN=C(Cl)C12CC2 | 283 ± 3 | -143 ± 3
C=NC(C)SC.CCC(=N)SN -> CCC(NC/N=C(\C)SC)SN | 141 ± 4 | -68 ± 4
C=NC(C)SC.CCC(=N)SN -> C/C=C(\NCNC(C)SC)SN | 157 ± 4 | -29 ± 4
C=NC(C)SC.CCC(=N)SN -> C/C=N/CC(CC)(NSC)SN | 231 ± 9 | -25 ± 4